Calculated reactions, lowest barriers found (gas phase, electronic energies; products apart; machine-learned potential)

# C=C(C)C1=CCCCCO1

| product | reaction energy (kJ/mol) | barrier (kJ/mol) |
|---|---|---|
| CC1=C2OCCCCC2C1 | 24 ± 2 | 172 ± 2 |
| C=CCC/C=C(\O)C(=C)C | 39 ± 2 | 299 ± 2 |
| CC(C)=C1OC[C@H]2CC[C@@H]12 | 23 ± 2 | 333 ± 2 |

# C=C=NOC(=C)P(C)O

| product | reaction energy (kJ/mol) | barrier (kJ/mol) |
|---|---|---|
| C=C(OCC#N)P(C)O | -228 ± 3 | 48 ± 3 |
| C=C=NCC(=O)P(C)O | -194 ± 3 | 61 ± 9 |
| C#CP(C)O.C=CN=O | 114 ± 3 | 283 ± 3 |